Isomers, calculated energies in kcal/mol (electronic energies, gas phase; best shapes found; machine-learned potential, ±0.6 kcal/mol)

F[C@@H]1C[C@H](Cl)CC(CBr)=N1  0.0
F[C@@H]1C[C@H](CCl)C(CBr)=N1  1.2
F[C@@H]1C[C@H](CCl)/C(=C\Br)N1  3.4
F[C@]1(CBr)N=CC[C@@H]1CCl  3.9

---

C[C@@H]1OC[C@H](N)[C@H]1CO  0.0
CC[C@H](CO)[C@@H](N)C=O  0.1
C=C(N)[C@@H](CO)[C@H](C)O  4.0
C/C=C(\CO)C(N)CO  9.8
CO[C@@H](C)[C@@H](C=N)CO  11.9
CC(CCO)OCC=N  14.1